Calculated reactions, lowest barriers found (gas phase, no zero-point energy; products apart; machine-learned potential, ±0.4 kcal/mol)

reaction, reaction energy, barrier (kcal/mol)
C=C=C=NC(=O)OC(C)(C)Cl>>C=C=C(Cl)N=C=O.CC(C)=O  -0.8  31.8
CC(C)=CN=N>>C=C(C)/C=N\N  0.3  30.1
CC(C)=CN=N>>CC1(C)C=NN1  9.3  50.6
CC(C)=CN=N>>CC1C=NNC1  -13.0  68.8
CC(C)=CN=N>>C=C(C)C.N#N  -49.0  77.8